Computed activation energies (electronic energies, gas phase; closed-shell steps only; machine-learned potential)

From C=C[C@@H](Br)C[C@@H](C=C)C(C)(C)C

| product | barrier (eV) | kind |
|---|---|---|
| CC(C)(C)C1CCCC=C(Br)C1 | 2.18 ± 0.04 |  |
| C=C(C)C.C=CC(Br)C/C=C\C | 2.69 ± 0.04 |  |

* * *

From C=CC(C=C)CC(C=C)C(C)=O

| product | barrier (eV) | kind |
|---|---|---|
| C=C/C(=C/C)CC(C=C)C(C)=O | 3.63 ± 0.02 | [1,3] hydrogen shift |

* * *

From C=C[C@@H](C[C@H](C=C)C(=O)O)B(O)O

| product | barrier (eV) | kind |
|---|---|---|
| C=C[C@H]1C[C@@H](B(O)O)CCOC1=O | 2.63 ± 0.04 |  |
| C=CC(C/C(=C/C)C(=O)O)B(O)O | 3.73 ± 0.04 | [1,3] hydrogen shift |

* * *

From C=C[C@@H](O)C[C@@H](S)C=C

| product | barrier (eV) | kind |
|---|---|---|
| C[C@H]1CC=C(S)C[C@@H]1O | 2.19 ± 0.03 |  |
| OC1=CCCCC(S)C1 | 2.27 ± 0.03 |  |
| C=C[C@@H](O)C[C@H]1S[C@H]1C | 2.39 ± 0.03 |  |
| C=C[C@@H]1C[C@@H](S)CCO1 | 3.04 ± 0.03 |  |
| C=C[C@H](S)C[C@@H]1O[C@@H]1C | 3.09 ± 0.03 |  |

* * *

From C=C[C@@H](CC#N)C[C@H](C=C)[N+](=O)[O-]

| product | barrier (eV) | kind |
|---|---|---|
| C=C[C@H]1C[C@H](CC#N)[C@@H]2CON1O2 | 1.54 ± 0.04 |  |
| C=C[C@H]1C[C@H](CC#N)[C@H]2CON1O2 | 1.74 ± 0.04 |  |
| C=C/C=C/C(C=C)CC#N.O=NO | 2.10 ± 0.04 |  |
| C=C=CCC(C=C)CC#N.O=NO | 2.64 ± 0.04 |  |
| C=C/C=[N+](\[O-])OCC(C=C)CC#N | 4.05 ± 0.10 | [1,3] shift of a group |

* * *

From C=C[C@@H](CC#N)C[C@H](C=C)C(C)=O

| product | barrier (eV) | kind |
|---|---|---|
| C=C[C@H]1C[C@H](CC#N)CCOC1=C | 2.41 ± 0.04 |  |
| C=CC1=C(C)OC(=N)CC(C=C)C1 | 3.01 ± 0.04 |  |
| C=CC(C/C(=C/C)CC#N)C(C)=O | 4.03 ± 0.10 |  |

* * *

From C=C[C@@H](CO)C[C@@H](C=C)C1CC1

| product | barrier (eV) | kind |
|---|---|---|
| C=CC(C/C=C/C)C1CC1.C=O | 1.87 ± 0.02 | loss of formaldehyde |
| C=CCCC(C=C)C1CC1.C=O | 4.00 ± 0.02 | loss of formaldehyde |

* * *

From C=C[C@@H](C[C@H](C=C)P(C)C)C(N)=O

| product | barrier (eV) | kind |
|---|---|---|
| C=CC(C/C=C/C)P(C)C.N=C=O | 2.59 ± 0.04 | loss of isocyanic acid |
| C=CCCC(C=C)P(C)C.N=C=O | 3.76 ± 0.04 | loss of isocyanic acid |